Calculated start, saddle point and product (electronic energies, gas phase; ±0.6 kcal/mol)

COC1=CCCC=N1 → COC1=NC=CCC1 ([1,5] hydrogen shift)

Start (Å)
C 1.39 -2.08 -1.45
O 0.63 -0.90 -1.72
C 0.24 -0.15 -0.66
C -0.44 0.99 -0.85
C -0.85 1.80 0.34
C -1.07 0.86 1.52
C 0.07 -0.11 1.62
N 0.67 -0.59 0.60
H 1.57 -2.52 -2.43
H 0.83 -2.77 -0.83
H 2.33 -1.84 -0.96
H -0.62 1.34 -1.86
H -1.77 2.35 0.13
H -0.09 2.54 0.59
H -1.20 1.40 2.46
H -1.99 0.27 1.35
H 0.41 -0.44 2.60

Saddle point (Å), 38 kcal/mol above the start
C 1.43 -2.01 -1.40
O 0.65 -0.84 -1.62
C 0.25 -0.17 -0.52
C -0.74 0.81 -0.69
C -0.72 1.89 0.38
C -0.96 0.95 1.54
C 0.02 -0.05 1.70
N 0.71 -0.55 0.67
H 1.60 -2.42 -2.39
H 0.89 -2.73 -0.78
H 2.37 -1.77 -0.92
H -1.09 1.01 -1.69
H -1.55 2.57 0.25
H 0.21 2.46 0.44
H -1.51 1.27 2.42
H -1.59 0.28 0.45
H 0.15 -0.55 2.65

Product (Å), -13 kcal/mol from the start
C 1.58 -1.92 -1.35
O 0.61 -0.89 -1.54
C 0.11 -0.35 -0.42
C -0.93 0.70 -0.68
C -0.86 1.76 0.41
C -0.72 1.09 1.75
C -0.10 -0.09 1.83
N 0.50 -0.74 0.73
H 1.85 -2.25 -2.35
H 1.15 -2.74 -0.78
H 2.44 -1.53 -0.83
H -0.80 1.11 -1.67
H -1.74 2.40 0.37
H 0.01 2.41 0.24
H -1.10 1.57 2.64
H -1.91 0.20 -0.64
H 0.03 -0.60 2.77

Changing bonds at start, saddle and product (Å; atoms numbered as listed): C6–H16 1.10, 1.43, 2.81; C4–H16 2.79, 1.52, 1.09


O=CN1CCC1=O → O=C=CC/N=C\O

Start (Å)
O 2.06 -1.62 -0.76
C 0.88 -1.44 -0.92
N 0.19 -0.42 -0.30
C 0.62 0.64 0.61
C -0.84 1.15 0.62
C -1.15 -0.01 -0.33
O -2.10 -0.45 -0.90
H 0.24 -2.06 -1.55
H 1.35 1.31 0.17
H 0.99 0.25 1.56
H -1.36 1.08 1.57
H -1.00 2.12 0.18

Saddle point (Å), 56 kcal/mol above the start
O 1.45 -0.96 1.00
C 0.58 -1.56 0.31
N -0.12 -1.04 -0.69
C 0.28 0.31 -0.98
C -0.02 1.09 0.35
C -1.31 0.68 0.70
O -2.37 0.43 1.02
H 0.32 -2.59 0.56
H 1.36 0.43 -1.14
H -0.27 0.72 -1.81
H 0.71 0.45 1.00
H 0.09 2.17 0.44

Product (Å), 27 kcal/mol from the start
O 1.20 -1.08 1.20
C 0.45 -1.61 0.22
N -0.04 -1.03 -0.80
C 0.28 0.38 -0.99
C -0.34 1.28 0.06
C -1.33 0.89 0.83
O -2.18 0.54 1.54
H 0.28 -2.67 0.37
H 1.36 0.53 -0.98
H -0.08 0.67 -1.97
H 1.17 -0.12 1.15
H -0.08 2.33 0.12

Bond lengths, start to saddle to product (Å; atoms in order): N3–C6 1.40, 2.51, 2.83; C5–H11 1.09, 1.17, 2.32; O1–H11 4.94, 1.60, 0.97


C[BH2-]C(Cl)C=[N+](C)C → CBC(Cl)CN(C)C ([1,3] hydrogen shift)

Start (Å)
C -0.39 -0.76 1.04
C -0.45 -0.86 -0.37
N -0.87 -0.03 -1.30
C -0.53 -0.28 -2.69
C -1.48 1.27 -1.06
Cl -1.65 0.09 1.95
H -0.24 -1.73 1.50
H 0.08 -1.72 -0.76
H -1.43 -0.28 -3.30
H -0.02 -1.23 -2.79
H 0.13 0.51 -3.05
H -0.74 2.04 -1.26
H -1.82 1.35 -0.04
H -2.32 1.38 -1.75
C 1.67 -0.01 2.59
B 1.16 0.08 1.07
H 2.62 0.54 2.69
H 0.97 0.44 3.30
H 1.87 -1.03 2.92
H 0.88 1.19 0.66
H 1.89 -0.50 0.28

Saddle point (Å), 5 kcal/mol above the start
C -0.67 -0.50 1.31
C -0.38 -0.69 -0.09
N -0.96 -0.16 -1.19
C -0.31 -0.50 -2.44
C -1.43 1.22 -1.18
Cl -2.18 0.26 1.83
H -0.56 -1.41 1.88
H 0.16 -1.61 -0.29
H -0.98 -0.26 -3.26
H -0.09 -1.56 -2.47
H 0.62 0.07 -2.56
H -0.59 1.89 -1.40
H -1.85 1.49 -0.22
H -2.19 1.33 -1.96
C 1.91 -0.20 2.13
B 0.73 0.38 1.22
H 2.86 0.31 1.95
H 1.67 -0.07 3.19
H 2.08 -1.26 1.97
H 0.44 1.55 1.20
H 1.06 0.17 -0.01

Product (Å), -19 kcal/mol from the start
C -0.59 -0.74 1.27
C -0.28 -1.09 -0.18
N -0.84 -0.15 -1.13
C -0.71 -0.65 -2.48
C -0.25 1.16 -1.00
Cl -2.36 -0.88 1.56
H -0.15 -1.54 1.88
H -0.68 -2.08 -0.41
H -1.19 0.05 -3.17
H -1.22 -1.61 -2.56
H 0.34 -0.78 -2.79
H 0.85 1.15 -1.12
H -0.50 1.61 -0.03
H -0.67 1.83 -1.76
C 1.57 0.77 1.89
B 0.02 0.61 1.79
H 1.90 1.78 1.62
H 1.82 0.66 2.95
H 2.16 0.04 1.33
H -0.69 1.46 2.23
H 0.82 -1.14 -0.28

Bond lengths, start to saddle to product (Å; atoms in order): B16–H21 1.22, 1.29, 2.83; C2–H21 2.45, 1.68, 1.11